Loss of hydrogen chloride, calculated reaction energy (gas phase, electronic energies; products apart; closed-shell steps only; machine-learned potential, ±0.6 kcal/mol)

reaction energy in kcal/mol
NNCCC(=O)Cl>>Cl.O=C1CCNN1  -3.7
C=NC(C)(Cl)CS>>C=N/C(C)=C\S.Cl  19.6
O=CC1=C(O)C(Cl)CS1>>Cl.O=Cc1sccc1O  -3.6
CS[C@@H](Cl)[C@@H]1CO1>>CS/C=C1/CO1.Cl  24.3
CC/C(OC)=C(\CC)SNCl>>CC/C(OC)=C1\CCS1=N.Cl  18.2
CC(C)(F)C(C)(Cl)CO>>C/C(=C\O)C(C)(C)F.Cl  15.2
C=C=C(CF)C(=O)Cl>>C#CC(=C=O)CF.Cl  29.0
C=C(C)[C@@H](O)[C@@H](C)Cl>>C=CC(O)C(=C)C.Cl  23.3
CC/C=C/C=N/Cl>>CC/C=C/C#N.Cl  -20.2
C[C@@H]([C@H](Cl)CN)N(P)CBr>>C/C(=C/CN)N(P)CBr.Cl  18.1
N=C/C=C\CCl>>C=CC=C=N.Cl  21.1
C=C(Cl)C(CSN)=C(C)C>>C#CC(CSN)=C(C)C.Cl  27.9
CC(Cl)B(N)O>>CC(N)B=O.Cl  44.0
CC(C)/C(Cl)=N/N>>CC1C/C1=N\N.Cl  44.4
CC/C(Cl)=C/C1=[O+][BH2-]1>>BC(=O)C=C=CC.Cl  26.5